Lowest calculated barriers found (gas phase, no zero-point energy; products apart; closed-shell steps only)

# CCC(C)(C)C(C)(F)Cl
* C=C(F)C(C)(C)CC.Cl, activation energy 49.0 ± 0.6 kcal/mol, ΔE 19.1 ± 0.6 kcal/mol  (loss of hydrogen chloride)
* C=C(Cl)C(C)(C)CC.F, activation energy 61.2 ± 0.6 kcal/mol, ΔE 15.5 ± 0.6 kcal/mol  (loss of hydrogen fluoride)
* C=C(F)Cl.CCC(C)C, activation energy 117.0 ± 0.7 kcal/mol, ΔE 31.5 ± 0.6 kcal/mol


# COC(OC)/C(C)=C/NO
* C=O.CO/C=C(\C)CNO, activation energy 48.2 ± 0.7 kcal/mol, ΔE 16.8 ± 0.7 kcal/mol  (loss of formaldehyde)
* COC(OC)C(C)(O)C=N, activation energy 49.6 ± 2.1 kcal/mol, ΔE -39.1 ± 0.7 kcal/mol  ([1,3] shift of a group)
* COC(OC)C(C)/C=N/O, activation energy 61.1 ± 0.7 kcal/mol, ΔE -12.1 ± 0.7 kcal/mol  ([1,3] hydrogen shift)


# C=C1/C(=C/C)CCCC1SC
* CS[C@@H]1CCCC2=C1C[C@H]2C, activation energy 44.1 ± 0.8 kcal/mol, ΔE 8.2 ± 0.8 kcal/mol  (ring closure (ring of 4))
* CCC1=C2CCSC2CCC1, activation energy 63.9 ± 0.8 kcal/mol, ΔE -18.1 ± 0.8 kcal/mol
* C=CCC(=C\C)/C(C)=C\SC, activation energy 72.7 ± 0.8 kcal/mol, ΔE 21.6 ± 0.8 kcal/mol


# CNC/N=C/CC1=CC1
* CN/C=N\C1CC12CC2, activation energy 52.8 ± 0.6 kcal/mol, ΔE -17.5 ± 0.6 kcal/mol
* C=N.C=NCCC1=CC1, activation energy 55.5 ± 0.6 kcal/mol, ΔE 21.2 ± 0.6 kcal/mol
* CNCN/C=C/C1=CC1, activation energy 61.1 ± 0.6 kcal/mol, ΔE -3.5 ± 0.6 kcal/mol  ([1,3] hydrogen shift)
* CNCNC1CC12C=C2, activation energy 61.4 ± 0.7 kcal/mol, ΔE 26.2 ± 0.6 kcal/mol